Loss of water, calculated (electronic energies, gas phase; products apart; closed-shell steps only)

barrier, reaction energy in kcal/mol
C=NC#CSCCO | C=CSC#CN=C.O | 70.2 ± 0.6 | 14.5 ± 0.6
CNC(=O)COO | CNC(=O)C=O.O | 46.0 ± 2.1 | -54.0 ± 0.5
C=C=C([C@H]1CO1)[C@H](O)S | C=C=C(C=S)C1CO1.O | 35.6 ± 0.6 | 8.2 ± 0.7
C/C(O)=C(/NO)C(C)C | CC(=O)C(=N)C(C)C.O | 18.7 ± 0.6 | -35.5 ± 0.6
C/N=N\C(C)(O)CN | C=N/N=C(/C)CN.O | 62.6 ± 0.6 | 1.7 ± 0.6
C=C/C=C\OC(=S)C(N)O | C=C/C=C\OC(=S)C=N.O | 60.8 ± 0.7 | 14.1 ± 0.7